Calculated relative energies of isomers, kJ/mol (gas phase, no zero-point energy; best shapes found; machine-learned potential)

| isomer | energy |
|---|---|
| CC(C)C1=CC(F)(F)CO1 | 0 |
| CC(C)C#CCC(O)(F)F | 59 ± 3 |
| CC(C)/C=C1/OCC1(F)F | 117 ± 3 |
| CC(C)C#CC(F)(F)CO | 133 ± 3 |

| isomer | energy |
|---|---|
| C#CC=C=C(CSC)/N=C/C | 0 |
| C#CC=C=C(CSC)NC=C | 2 ± 3 |
| C#CC(C#CCSC)CC=N | 8 ± 3 |

| isomer | energy |
|---|---|
| C=CC(C)C(=O)OCC | 0 |
| C/C=C/C=C(\O)OCC | 78 ± 2 |
| CCO[C@]1(O)C=C[C@H]1C | 139 ± 2 |

| isomer | energy |
|---|---|
| O=C=CCBF | 0 |
| FC1=CCBO1 | 1 ± 2 |
| C=CBC(=O)F | 111 ± 2 |
| B/C=C/C(=O)F | 135 ± 2 |
| O=C(F)C1BC1 | 167 ± 2 |
| [OH+]=C(F)C1[BH-]=C1 | 288 ± 2 |

| isomer | energy |
|---|---|
| CC1=C(CF)OBC1 | 0 |
| C=C1CBOC1CF | 18 ± 2 |
| FC[C@]12C[C@H]1CBO2 | 43 ± 2 |
| BO/C(=C/F)C(=C)C | 131 ± 2 |
| C=C1C[BH2-][O+]=C1CF | 164 ± 2 |

| isomer | energy |
|---|---|
| CC1(C(=O)C#N)C=CN1 | 0 |
| CC(=N)/C=C/N=C=C=O | 92 ± 3 |
| CC1=CC(N=C=C=O)N1 | 181 ± 3 |

| isomer | energy |
|---|---|
| CNCC(=O)C(C)C(C)=O | 0 |
| CNC/C(=C\C(C)=O)OC | 63 ± 3 |
| CN/C=C(\C=C(\C)O)OC | 95 ± 3 |
| C=NCC(/C=C(/C)O)OC | 107 ± 3 |

| isomer | energy |
|---|---|
| CC1=CCC(C[SiH2]Cl)C1=O | 0 |
| CC1=CC[C@H]([C@@H]([SiH3])Cl)C1=O | 171 ± 3 |
| CC1=CCC(C([SiH3])Cl)=C1O | 216 ± 3 |
| CC1=C(O)[C@@H]([C@@H]([SiH3])Cl)C=C1 | 237 ± 3 |
| C/C(C=O)=C/C=C/C([SiH3])Cl | 269 ± 3 |

| isomer | energy |
|---|---|
| CC1=C(Cl)C(F)NC1 | 0 |
| CC1=C(F)C(Cl)NC1 | 18 ± 2 |
| C/C(=C\F)C/N=C\Cl | 74 ± 2 |

| isomer | energy |
|---|---|
| C/C=C(\CCN)C(C)=N | 0 |
| C=C/N=C(\CC)CCN | 35 ± 3 |
| C=C=NC(CC)CCN | 70 ± 3 |
| C#CC(N)(CC)CCN | 103 ± 3 |
| CCC1(CCN)CC1=N | 104 ± 3 |
| C=C1NC1(CC)CCN | 118 ± 3 |